Calculated reactions and barriers (electronic energies, gas phase; reactants and products apart; closed-shell steps only)

reactant: C1OC(=[CH2:1])[CH2:2]P1.OCO[C:3]1=[N:4]OO1
product: OCO[C:3]1([CH2:1]C2=[CH:2]PCO2)OO[NH:4]1
bonds: broken C2–H5; formed C1–C3, H5–N4
barrier: 37.8 ± 0.9 kcal/mol
reaction energy: -13.7 ± 0.9 kcal/mol

reactant: C=C(C)/C(C)=C/C(=N/C=[CH2:1])[NH2:2]
product: C=C(C)/C(C)=C/C(/N=C\[CH3:1])=[NH:2]
bonds: broken N2–H3; formed C1–H3
barrier: 34.9 ± 0.8 kcal/mol
reaction energy: 1.2 ± 0.8 kcal/mol

reactant: C=C/N=C([NH2:1])/[CH:2]=C(\C)C(C)=[CH2:3]
product: C=C/N=C1\[NH:1][CH:2]1C(C)=C(C)[CH3:3]
bonds: broken N1–H4; formed N1–C2, C3–H4
barrier: 79.4 ± 0.8 kcal/mol
reaction energy: 31.6 ± 0.8 kcal/mol

reactant: C#C[C@@:1]1(CC)[O:2][NH:3][C@H:4]1C
product: C#C[C:1](CC)=[O:2].C[CH:4]=[NH:3]
bonds: broken C1–C4, O2–N3
barrier: 40.5 ± 2.1 kcal/mol
reaction energy: -32.6 ± 0.6 kcal/mol

reactant: CC[C@:2]1(C#[CH:1])ON[C@H:3]1[CH3:4]
product: CC[C:2](=C=[CH2:1])ON[CH:3]=[CH2:4]
bonds: broken C2–C3, C4–H5; formed C1–H5
barrier: 49.1 ± 0.6 kcal/mol
reaction energy: 0.5 ± 0.6 kcal/mol

reactant: CC[C@@:2]1(C#[CH:1])[C@H](C)N[O:3]1
product: CC[C:2]1=C=[CH:1][O:3]NC1C
bonds: broken C2–O3; formed C1–O3
barrier: 60.0 ± 0.6 kcal/mol
reaction energy: 2.1 ± 0.6 kcal/mol

reactant: C[C@@H]1NO[C@@:2]1(C#[CH:1])[CH2:3][CH3:4]
product: CC1NO[C:2]1=C=[CH2:1].[CH2:3]=[CH2:4]
bonds: broken C2–C3, C4–H5; formed C1–H5
barrier: 60.4 ± 0.7 kcal/mol
reaction energy: 29.1 ± 0.7 kcal/mol